Calculated relative energies of isomers, kcal/mol (electronic energies, gas phase; best shapes found)

| isomer | energy |
|---|---|
| CCC(C)(C#N)C(C)=S | 0.0 |
| C[C@@]1(C#N)CC[C@]1(C)S | 4.4 ± 0.6 |
| CC(=S)CCC(C)=C=N | 24.7 ± 0.6 |
| C[C@]12[C]NS[C@@]1(C)CC2 | 44.7 ± 0.6 |

| isomer | energy |
|---|---|
| O=C1[C@H](C(F)F)CC[C@H]1[N+](=O)[O-] | 0.0 |
| O=NO[C@@H]1CC[C@@H](C(F)F)C1=O | 1.9 ± 0.8 |
| O=C1/C(=[N+](/[O-])O)CCC1C(F)F | 2.0 ± 0.8 |
| O=C1C=[N+]([O-])OCCC1C(F)F | 23.2 ± 0.8 |
| O=C(C(F)CC/C=C\F)[N+](=O)[O-] | 30.1 ± 0.8 |

| isomer | energy |
|---|---|
| CSC1=C(C)NCP1 | 0.0 |
| C/N=C(/C)C(=P)SC | 17.4 ± 0.6 |
| CS[C@H]1P2CN[C@]12C | 21.1 ± 0.6 |
| CSC1=C(C)[NH2+]C[P-]1 | 35.1 ± 0.6 |
| CS[C@]12PCN1[C@@H]2C | 35.2 ± 0.6 |
| C=[NH+]/C(C)=C(\[PH-])SC | 36.5 ± 0.6 |
| C=[PH]=C(SC)C(C)=N | 39.4 ± 0.6 |

| isomer | energy |
|---|---|
| N#CC[C@H]1CC[C@H](C(F)F)C1=O | 0.0 |
| C=CC(CC#N)C(=O)CC(F)F | 19.9 ± 0.8 |
| N#C/C=C/CCC(C=O)C(F)F | 25.2 ± 0.8 |
| N#CCC(C=O)C/C=C/C(F)F | 26.7 ± 0.8 |
| N=C=C[C@H]1CC[C@H](C(F)F)C1=O | 27.0 ± 0.8 |
| N=C1C[C@]12CC[C@H](C(F)F)C2=O | 36.8 ± 0.8 |

| isomer | energy |
|---|---|
| CC1CN(C)CC1=N | 0.0 |
| CC1CN(C)C=C1N | 3.1 ± 0.6 |
| CCCN(C)C=C=N | 30.4 ± 0.6 |

| isomer | energy |
|---|---|
| CC#C/C(=C\C(C)C)OC | 0.0 |
| CC=C=C(C=C(C)C)OC | 0.7 ± 0.4 |
| CC=C=C(OC)[C@H]1C[C@H]1C | 10.9 ± 0.4 |

| isomer | energy |
|---|---|
| CC1=NCOCCO1 | 0.0 |
| C=NC1(C)OCCO1 | 2.5 ± 0.6 |
| C/N=C(/C)OCC=O | 5.1 ± 0.6 |
| C=NC(=C)OCCO | 17.4 ± 0.6 |
| [CH]/N=C(/C)OCCO | 45.2 ± 0.6 |

| isomer | energy |
|---|---|
| CC1=C(N)[Si](N)(O)CN1 | 0.0 |
| C[C@H]1NC[Si@@](N)(O)C1=N | 8.9 ± 0.6 |
| CN/C(C)=C(/N)[Si](N)=O | 20.7 ± 0.7 |
| CC1=[NH+][CH-][Si@](N)(O)[C@@H]1N | 30.1 ± 0.6 |
| C/N=C(C)\C(N)=[Si](\N)O | 48.4 ± 0.7 |
| C=C1NC[Si]([NH3+])(O)[C-]1N | 57.0 ± 0.6 |

| isomer | energy |
|---|---|
| CNN1C(CO)=NCC1[SiH2]C | 0.0 |
| C=C1N(O)CC([SiH2]C)N1NC | 42.6 ± 0.8 |
| C=C(N=O)N(NC)C(C)[SiH2]C | 62.4 ± 0.8 |

| isomer | energy |
|---|---|
| CC1(CO)C=CC=C1Br | 0.0 |
| C=CC1(C)CO/C1=C/Br | 28.1 ± 0.6 |
| CC1(C#CBr)CCOC1 | 32.5 ± 0.6 |
| C=CC(C)(C#CBr)CO | 41.7 ± 0.6 |